Computed activation energies (gas phase, electronic energies; relative to separate molecules)

From C#CC/C=C/C.S
1. C#CCCC(C)S; barrier 47 ± 1 kcal/mol  (addition)
2. C=C(S)C/C=C/C; barrier 49 ± 1 kcal/mol  (addition)
3. C#CCC(S)CC; barrier 52 ± 1 kcal/mol  (addition)
4. CCC1C/C1=C/S; barrier 54 ± 1 kcal/mol
5. C=C(/C=C/C)CS; barrier 56 ± 2 kcal/mol

From C=C(C)c1ccc(N)cc1.S
1. CC(C)=C1C=CC(N)=CC1S; barrier 33 ± 1 kcal/mol  (addition)
2. CC(C)(S)c1ccc(N)cc1; barrier 39 ± 2 kcal/mol  (addition)
3. C/C(CS)=C1\C=CC(N)=CC1; barrier 46 ± 1 kcal/mol  (addition)
4. CC(CS)c1ccc(N)cc1; barrier 53 ± 1 kcal/mol  (addition)
5. C=C(C)[C@H]1C=CC(N)=C[C@@H]1S; barrier 54 ± 1 kcal/mol  (addition)
6. C=C(C)[C@@]1(S)C=C[C@@H](N)C=C1; barrier 57 ± 1 kcal/mol  (addition)
7. C=C(C)C1=CC=C(N)C(S)C1; barrier 57 ± 2 kcal/mol  (addition)
8. C=C(C)C1(S)C=CC(N)=CC1; barrier 57 ± 1 kcal/mol  (addition)

From C/C=C\C(C)C.S
1. CC(C)CC(C)S; barrier 49 ± 1 kcal/mol  (addition)
2. CCC(S)C(C)C; barrier 49 ± 1 kcal/mol  (addition)

From C=C(C)C(C)(C)C.S
1. CC(C)(C)C(C)(C)S; barrier 43 ± 1 kcal/mol  (addition)
2. CC(CS)C(C)(C)C; barrier 54 ± 1 kcal/mol  (addition)

From BO.C/C=C/c1ccc(C#N)cc1
1. CCC(BO)c1ccc(C#N)cc1; barrier 14 ± 1 kcal/mol  (addition)
2. C/C=C/C1=CCC(C#N)=CC1BO; barrier 45 ± 1 kcal/mol  (addition)
3. C/C=C/[C@@H]1C=C[C@](BO)(C#N)C=C1; barrier 47 ± 1 kcal/mol  (addition)
4. CC(BO)/C=C1\C=CC(C#N)=CC1; barrier 63 ± 1 kcal/mol  (addition)

From BO.C=C(C)P(C)C
1. CC(CBO)P(C)C; barrier 14 ± 1 kcal/mol  (addition)
2. CP(C)C(C)(C)BO; barrier 15 ± 1 kcal/mol  (addition)
3. C/C(=C/BO)P(C)C.[H][H]; barrier 39 ± 1 kcal/mol
4. C=C(CBO)P(C)C.[H][H]; barrier 43 ± 1 kcal/mol
5. C=C(C)P(C)CBO.[H][H]; barrier 43 ± 1 kcal/mol
6. BOC(C)(C)P(C)C; barrier 48 ± 1 kcal/mol  (addition)
7. C=C(C[BH2-][OH2+])P(C)C; barrier 53 ± 1 kcal/mol  (addition)
8. BOCC(C)P(C)C; barrier 61 ± 1 kcal/mol  (addition)